Easiest reactions found, calculated (gas phase, electronic energies; products apart; closed-shell steps only)

product, barrier, reaction energy (kcal/mol)

**CC/N=C(/C)C(N)=O**
C/C=N/C(C)=C(/N)O	42.7 ± 0.6	10.2 ± 0.6  ([1,5] hydrogen shift)
CC/N=C(/C)C(=N)O	45.7 ± 0.6	11.0 ± 0.6  ([1,3] hydrogen shift)
C=C(NCC)C(N)=O	64.5 ± 0.6	-2.8 ± 0.6  ([1,3] hydrogen shift)
C/C=[NH+]/C(C)=C(/N)[O-]	64.9 ± 0.6	13.7 ± 0.6  ([1,2] hydrogen shift)
C/C=N/CC.N=C=O	81.2 ± 0.6	13.4 ± 0.6  (loss of isocyanic acid)
C=N/C(C)=C(/N)OC	83.3 ± 2.1	39.0 ± 0.6  ([1,5] shift of a group)


**C/N=c1\oc(Cl)cs1**
C/N=C1\OC(Cl)[C]S1	64.3 ± 0.6	42.2 ± 0.6  ([1,2] hydrogen shift)
C=N[C@@]12O[C@H](Cl)[C@@H]1S2	88.0 ± 0.7	31.6 ± 0.6


**N/C=C/[C@@H]1C[C@@H]1[SiH3]**
N[C@@H]1C=CC[C@@H]1[SiH3]	47.2 ± 2.1	-18.5 ± 0.5  ([1,3] shift of a group)
NC/C=C/CC=[SiH2]	49.8 ± 0.5	19.1 ± 0.5
C=CC([SiH3])/C=C/N	50.6 ± 2.1	-3.8 ± 0.5
NC/C=C\C=C/[SiH3]	54.8 ± 0.5	-2.6 ± 0.5
N=CC[C@@H]1C[C@@H]1[SiH3]	65.5 ± 0.5	-0.8 ± 0.5  ([1,3] hydrogen shift)
N=C/C=C/CC[SiH3]	72.5 ± 0.5	-10.1 ± 0.5
[NH2+]=C/C=C/CC[SiH2-]	75.8 ± 2.1	36.5 ± 2.1


**CC[SiH2][C@@](C)(F)[C@H](C)CO**
CC[Si@@H]1OC[C@@H](C)[C@]1(C)F.[H][H]	40.9 ± 0.7	-12.6 ± 0.7  (loss of hydrogen)
CC[C@@](C)([SiH2]F)[C@H](C)CO	42.5 ± 0.7	-42.5 ± 0.7
CC/[SiH]=C(\C)C(C)CO.F	70.3 ± 0.7	28.8 ± 0.7  (loss of hydrogen fluoride)
CC[Si@@H](O)[C@@](C)(F)C(C)C	71.1 ± 0.7	-44.9 ± 0.7
C=C.C[C@H](CO)[C@](C)(F)[SiH3]	91.5 ± 0.7	33.7 ± 0.7  (loss of ethylene)
C=O.CC[SiH2]C(C)(F)CC	93.0 ± 0.7	19.0 ± 0.7  (loss of formaldehyde)


**C[C@@H]([C@@H](F)Cl)P(N)ON**
C[C@H](P=N)[C@@H](F)Cl.NO	59.9 ± 0.6	42.2 ± 0.6
CC(Cl)(CF)P(N)ON	61.1 ± 0.6	2.8 ± 0.6
C/C(=C\Cl)P(N)ON.F	62.5 ± 0.6	12.6 ± 0.6  (loss of hydrogen fluoride)


**C/C=C/[C@@H]1C[C@@H]1Br**
C/C=C/C=C\CBr	40.6 ± 2.1	-11.7 ± 0.5
CC=C=CCCBr	60.7 ± 2.1	3.1 ± 0.5
C=C(Br)C/C=C/C	63.2 ± 2.1	-7.8 ± 0.5
Br.C/C=C/C1C=C1	75.9 ± 0.5	43.8 ± 0.5  (loss of hydrogen bromide)
C=C/C=C/CCBr	82.3 ± 0.5	-10.3 ± 0.5